Partners for C[Si](C)(C)/C=C/C#N: lowest calculated barriers found (electronic energies, gas phase; relative to separate molecules; ±0.7 kcal/mol)

| partner | products | barrier (kcal/mol) | reaction energy (kcal/mol) |
|---|---|---|---|
| nitrone | CN1C[C@@H](C#N)[C@H]([Si](C)(C)C)O1 | 12.7 | -27.1 |
| hydroxyborane | C[Si](C)(C)CC(BO)C#N | 13.5 | -34.1 |
| formonitrile oxide | C[Si](C)(C)/C=C/c1ncno1 | 15.0 | -54.7 |
| phosphine | C[Si](C)(C)C(P)CC#N | 42.8 | -24.6 |